Lowest calculated barriers found (gas phase, no zero-point energy; reactants and products apart; closed-shell steps only)

reactant: C=NC(=S)Cl.N=C1C=CC1Br
product: ClC1=NCN[C@]2(C=C[C@H]2Br)S1
reaction energy: -144 ± 3 kJ/mol
barrier: 6 ± 3 kJ/mol

reactant: C=NC(=S)Cl.N=C1C=CC1Br
product: N=C1[C@H](Br)[C@H]2SC(Cl)=NC[C@@H]12
reaction energy: -195 ± 3 kJ/mol
barrier: 38 ± 3 kJ/mol

reactant: C=NC(=S)Cl.N=C1C=CC1Br
product: N=C1[C@H](Br)[C@H]2CN=C(Cl)S[C@@H]12
reaction energy: -191 ± 3 kJ/mol
barrier: 46 ± 3 kJ/mol

reactant: C=NC(=S)Cl.N=C1C=CC1Br
product: N=C1C(C/N=C(\S)Cl)=CC1Br
reaction energy: -102 ± 3 kJ/mol
barrier: 103 ± 3 kJ/mol

reactant: C=NC(=S)Cl.N=C1C=CC1Br
product: N=C1C=CC1(Br)C/N=C(\S)Cl
reaction energy: -104 ± 3 kJ/mol
barrier: 142 ± 3 kJ/mol

reactant: N#CC#CCN.NC=C=C(O)Cl
product: N#CC(=C=CN)C(O)(Cl)/C=C/N
reaction energy: -188 ± 4 kJ/mol
barrier: 105 ± 4 kJ/mol

reactant: N#CC#CCN.NC=C=C(O)Cl
product: NC#CC(O)(Cl)/N=C/C#CCN
reaction energy: -3 ± 4 kJ/mol
barrier: 177 ± 4 kJ/mol

reactant: N=C[C@H]1C[C@@H](F)[C@H]1F
product: F.N=C[C@H]1C=C[C@H]1F
reaction energy: 64 ± 2 kJ/mol
barrier: 283 ± 2 kJ/mol

reactant: N=C[C@H]1C[C@@H](F)[C@H]1F
product: N=CC1CCC1(F)F
reaction energy: -53 ± 2 kJ/mol
barrier: 370 ± 2 kJ/mol

reactant: CC(C#N)C(=C=O)C#CO
product: CC(C#[NH+])C(=C=O)C#C[O-]
reaction energy: 158 ± 9 kJ/mol
barrier: 205 ± 3 kJ/mol

reactant: CC(C#N)C(=C=O)C#CO
product: CC=C=NC(O)=C=C=C=O
reaction energy: 122 ± 3 kJ/mol
barrier: 206 ± 3 kJ/mol

reactant: CC(C#N)C(=C=O)C#CO
product: CC(C#N)C1=C=C(O)C1=O
reaction energy: 114 ± 3 kJ/mol
barrier: 207 ± 3 kJ/mol

reactant: CC(C#N)C(=C=O)C#CO
product: CC(C#N)C1=C(O)C1=C=O
reaction energy: 107 ± 3 kJ/mol
barrier: 228 ± 3 kJ/mol

reactant: CC(C#N)C(=C=O)C#CO
product: CC(C#N)C1=C(C=O)C1=O
reaction energy: -17 ± 3 kJ/mol
barrier: 240 ± 3 kJ/mol

reactant: NC(F)Cc1cccs1
product: F.N=CCc1cccs1
reaction energy: 71 ± 3 kJ/mol
barrier: 189 ± 3 kJ/mol

reactant: NC(F)Cc1cccs1
product: F.N/C=C/c1cccs1
reaction energy: 61 ± 3 kJ/mol
barrier: 197 ± 3 kJ/mol

reactant: NC(F)Cc1cccs1
product: C=C1CC=CS1.N=CF
reaction energy: 171 ± 3 kJ/mol
barrier: 273 ± 3 kJ/mol

reactant: NC(F)Cc1cccs1
product: F/C=C/c1cccs1.N
reaction energy: 98 ± 3 kJ/mol
barrier: 314 ± 3 kJ/mol

reactant: NC(F)Cc1cccs1
product: F[C@H]1C[C@]2(CC=CS2)N1
reaction energy: 120 ± 3 kJ/mol
barrier: 338 ± 3 kJ/mol

reactant: NC(F)Cc1cccs1
product: F[C@H]1C[C@]2(C=CCS2)N1
reaction energy: 120 ± 3 kJ/mol
barrier: 364 ± 3 kJ/mol

reactant: NC(F)Cc1cccs1
product: N[C@]1(F)C[C@]12C=CCS2
reaction energy: 136 ± 3 kJ/mol
barrier: 388 ± 3 kJ/mol

reactant: NC(F)Cc1cccs1
product: NC(F)C=C=C/C=C\S
reaction energy: 211 ± 3 kJ/mol
barrier: 409 ± 3 kJ/mol

reactant: CC(F)[SiH3]
product: CC[SiH2]F
reaction energy: -234 ± 1 kJ/mol
barrier: 188 ± 1 kJ/mol

reactant: CC(F)[SiH3]
product: C=C[SiH3].F
reaction energy: 41 ± 1 kJ/mol
barrier: 237 ± 1 kJ/mol

reactant: CC(F)[SiH3]
product: CC=[SiH2].F
reaction energy: 115 ± 1 kJ/mol
barrier: 295 ± 1 kJ/mol

reactant: CO/C=N/OC(=O)CNC(C)=O
product: C=C=O.CO/C=N/OC(=O)CN
reaction energy: 176 ± 4 kJ/mol
barrier: 319 ± 4 kJ/mol

reactant: CO/C=N/OC(=O)CNC(C)=O
product: C.CO/C=N/OC(=O)CN=C=O
reaction energy: 73 ± 4 kJ/mol
barrier: 374 ± 4 kJ/mol

reactant: C[C@H](N)[C@@H]1CC=CO[C@H]1N
product: C[C@H](N)[C@@H](C=N)CCC=O
reaction energy: 29 ± 3 kJ/mol
barrier: 241 ± 3 kJ/mol

reactant: C[C@H](N)[C@@H]1CC=CO[C@H]1N
product: CC=N.NC1CCC=CO1
reaction energy: 73 ± 3 kJ/mol
barrier: 427 ± 3 kJ/mol

reactant: CC(=O)C1=NCC1O
product: C=N/C(=C/O)C(C)=O
reaction energy: -62 ± 2 kJ/mol
barrier: 103 ± 2 kJ/mol

reactant: CC(=O)C1=NCC1O
product: C=N/C(=C\O)C(C)=O
reaction energy: -56 ± 2 kJ/mol
barrier: 178 ± 2 kJ/mol

reactant: CC(=O)C1=NCC1O
product: CC(O)=C=NCC=O
reaction energy: 54 ± 2 kJ/mol
barrier: 187 ± 2 kJ/mol

reactant: CC(=O)C1=NCC1O
product: C=CO.CC(=O)C#N
reaction energy: 8 ± 2 kJ/mol
barrier: 218 ± 9 kJ/mol

reactant: CC(=O)C1=NCC1O
product: C[C@]1(O)O[C@@H]2CN=C21
reaction energy: 198 ± 2 kJ/mol
barrier: 285 ± 2 kJ/mol

reactant: CC(=O)C1=NCC1O
product: C=C(O)C1=NCC1O
reaction energy: 46 ± 2 kJ/mol
barrier: 303 ± 2 kJ/mol

reactant: CC(=O)C1=NCC1O
product: C/N=C(\C=O)C(C)=O
reaction energy: -39 ± 2 kJ/mol
barrier: 341 ± 2 kJ/mol

reactant: O=C1CNC(OCO)O1
product: O=C(O)C/N=C/OCO
reaction energy: 15 ± 3 kJ/mol
barrier: 150 ± 3 kJ/mol

reactant: O=C1CNC(OCO)O1
product: C=O.O=C1CNC(O)O1
reaction energy: 65 ± 3 kJ/mol
barrier: 212 ± 3 kJ/mol

reactant: O=C1CNC(OCO)O1
product: O=CNCC(=O)OCO
reaction energy: -58 ± 3 kJ/mol
barrier: 227 ± 3 kJ/mol

reactant: CC(C)(C)CC(=O)O/N=C\CCO
product: CC(C)(C)CC(=O)O.N#CCCO
reaction energy: -151 ± 4 kJ/mol
barrier: 290 ± 4 kJ/mol

reactant: CC(C)(C)CC(=O)O/N=C\CCO
product: C/C=N\OC(=O)CC(C)(C)C.C=O
reaction energy: 75 ± 4 kJ/mol
barrier: 384 ± 4 kJ/mol

reactant: C#COC(F)CSSC
product: C=C=O.CSS/C=C\F
reaction energy: -45 ± 3 kJ/mol
barrier: 161 ± 3 kJ/mol

reactant: C#COC(F)CSSC
product: C#CO.CSS/C=C/F
reaction energy: 93 ± 3 kJ/mol
barrier: 273 ± 3 kJ/mol

reactant: C#COC(F)CSSC
product: C#CO.CSS/C=C\F
reaction energy: 96 ± 3 kJ/mol
barrier: 274 ± 3 kJ/mol

reactant: C#COC(F)CSSC
product: C#COC(F)C=S.CS
reaction energy: 140 ± 3 kJ/mol
barrier: 283 ± 3 kJ/mol

reactant: C#COC(F)CSSC
product: C#COC(F)CS.C=S
reaction energy: 134 ± 3 kJ/mol
barrier: 313 ± 3 kJ/mol